Computed activation energies (gas phase, electronic energies; relative to separate molecules; closed-shell steps only; from a machine-learned potential)

[BH3-]/[O+]=C(\C)OC(=O)CN
→ BOC(C)OC(=O)CN: Ea = 15.1 ± 0.6 kcal/mol  ([1,3] hydrogen shift)
→ BOC(=C)OC(=O)CN.[H][H]: Ea = 32.3 ± 0.7 kcal/mol  (loss of hydrogen)
→ NC=C=O.[BH3-][OH+]C(C)=O: Ea = 36.7 ± 0.6 kcal/mol

CC(C)(C)BN.CC1(C=N)CS1
→ CC(C)(C=N)SB(N)C(C)(C)C: Ea = 51.2 ± 0.8 kcal/mol
→ CC(C)(C)BN[C@@H](N)[C@@]1(C)CS1: Ea = 59.3 ± 0.8 kcal/mol  (addition)

C[C@@H]1CC[C@](C)(N)ON1
→ CC(=N)CCC(C)NO: Ea = 55.3 ± 0.6 kcal/mol
→ CC1CCC(C)(N)[NH+]1[O-]: Ea = 61.5 ± 2.1 kcal/mol  ([1,2] shift of a group)
→ CC(=N)CCC(C)(N)O: Ea = 69.0 ± 0.6 kcal/mol